Loss of isocyanic acid, calculated (electronic energies, gas phase; products apart; closed-shell steps only; from a machine-learned potential, ±3 kJ/mol)

(reaction energy, barrier; kJ/mol)
CC1(N=C=O)OCNS1>>C=C1OCNS1.N=C=O  79  150
CC1(OC#N)CC1>>CC1=CC1.N=C=O  72  193
C=CC(C)(N=C)C(N)=O>>C=N/C(C)=C\C.N=C=O  48  234
C=C1O[C@H](Cl)[C@]1(CC)C(=N)O>>CCC1=C(C)OC1Cl.N=C=O  35  188
NC(=O)COC=O>>COC=O.N=C=O  66  356
C=CC(C)(N=C)C(N)=O>>C=CC(C)N=C.N=C=O  73  376
C=CC(C)(N=C)C(N)=O>>C=C/C(C)=N\C.N=C=O  51  257
C=CC(C)(N=C)C(N)=O>>C=N/C(C)=C/C.N=C=O  54  245
CC1(OC#N)CC1>>C=C1CC1.N=C=O  24  177
CO/N=C(\C)C(O)OC#N>>CO/N=C(\C)C=O.N=C=O  -63  77